Easiest calculated reactions found for FC(F)(F)c1ccc(CS)cc1, by partner (gas phase, no zero-point energy; reactants and products apart; ±0.05 eV)

| partner | products | barrier (eV) | reaction energy (eV) |
|---|---|---|---|
| borane | [BH3-][SH+]Cc1ccc(C(F)(F)F)cc1 | 0.02 | -0.91 |
| formonitrile oxide | FC(F)(F)C1=CC=C(CS)[C@H]2C=NO[C@@H]12 | 0.96 | -0.52 |
| cyclopentadiene | FC(F)(F)C1=C[C@H]2[C@@H]3C=C[C@@H](C3)[C@@]2(CS)C=C1 | 1.31 | +0.10 |
| furan | FC(F)(F)C1=C[C@H]2C(CS)=C[C@@H]1[C@H]1OC=C[C@H]12 | 1.72 | +0.46 |
| formic acid | O.O=CSCc1ccc(C(F)(F)F)cc1 | 2.01 | +0.08 |